Calculated reactions, lowest barriers found (gas phase, electronic energies; reactants and products apart; closed-shell steps only; machine-learned potential)

reaction, barrier, reaction energy (kcal/mol)
C=N[BH-](C(C)=O)c1n[nH+]sn1>>C=NBC1(C(C)=O)N=[S+]N[N-]1,27 ± 2,10 ± 2
C=N[BH-](C(C)=O)c1n[nH+]sn1>>C=N[BH-](C(C)=[OH+])c1nnsn1,34 ± 1,-34 ± 1
C=N[BH-](C(C)=O)c1n[nH+]sn1>>C=NB(C(C)=O)C1=NNSN1,34 ± 1,-29 ± 1
C=N[BH-](C(C)=O)c1n[nH+]sn1>>C=N[BH-](C#[N+]S)C(C)=O.N#N,44 ± 1,-41 ± 1
CCNC1=C=NNCC1=O>>CCNC1(C#N)NCC1=O,13 ± 2,-41 ± 1
CCNC1=C=NNCC1=O>>CCC1=NNCC(=O)C1=N,58 ± 2,-48 ± 1
CC/C=C/SC(C)C=O>>C=CC=O.CCCC=S,47 ± 1,23 ± 1
CC/C=C/SC(C)C=O>>CC=C=O.CCCC=S,61 ± 1,23 ± 1
CC/C=C/SC(C)C=O>>CCC[C@@H]1S[C@H](C)C1=O,63 ± 1,-11 ± 1
C#C/C(=N\SC)C(=O)Br>>CN1SC=C=C1C(=O)Br,56 ± 2,9 ± 1
C#C/C(=N\SC)C(=O)Br>>C#C/C(N[S+]=C)=C(\[O-])Br,60 ± 1,42 ± 2
C#C/C(=N\SC)C(=O)Br>>CC=C=C(N=S)C(=O)Br,64 ± 1,16 ± 2
C#C/C(=N\SC)C(=O)Br>>C=C1CSN=C1C(=O)Br,82 ± 2,-35 ± 1
CC/C(S)=C\N.FC1=C[C@@H]2O[C@H]12>>CCC(=S)[C@H](N)[C@@]1(F)C[C@@H]2O[C@@H]21,11 ± 1,-45 ± 1
CC/C(S)=C\N.FC1=C[C@@H]2O[C@H]12>>CC[C@@](S)(C=N)[C@@H]1[C@@H](F)[C@H]2O[C@H]21,21 ± 1,-41 ± 1
CC/C(S)=C\N.FC1=C[C@@H]2O[C@H]12>>CC[C@](S)(C=N)[C@@H]1[C@@H](F)[C@H]2O[C@H]21,23 ± 1,-44 ± 1
CC/C(S)=C\N.FC1=C[C@@H]2O[C@H]12>>C/C=C(\S)[C@H](N)[C@@]1(F)C[C@@H]2O[C@@H]21,26 ± 1,-39 ± 1
CC[Si](CC)(CCC=O)SC>>C=S.CC[SiH](CC)CCC=O,74 ± 1,53 ± 1
CC[Si](CC)(CCC=O)SC>>C=C[Si](CC)(CC)SC.C=O,78 ± 1,32 ± 1
CC[Si](CC)(CCC=O)SC>>CC[Si@@]1(SC)CC[C@@H](O)[C@H]1C,81 ± 1,-6 ± 1
CC[Si](CC)(CCC=O)SC>>C=C=O.CC[Si](C)(CC)SC,90 ± 1,20 ± 1
CC[Si](CC)(CCC=O)SC>>CC[Si](CC)(SC)C(C)C=O,93 ± 1,-1 ± 1
CC[Si](CC)(CCC=O)SC>>C/C=[Si](\CCC=O)SC.CC,96 ± 1,52 ± 1
CC[Si](CC)(CCC=O)SC>>C/C=[Si](\CC)SC.CCC=O,99 ± 1,51 ± 1
CCPC/C(O)=C/O>>C=C(O)CO.CC=P,48 ± 1,28 ± 1
CCPC/C(O)=C/O>>CCPC=C=CO.O,84 ± 1,31 ± 1
C=C(C)POC.C[C@@H]1P[C@H]1O>>COPC(C)(C)O[C@@H]1P[C@H]1C,51 ± 1,-14 ± 1
C=C(C)POC.C[C@@H]1P[C@H]1O>>COP[C@@]1(C)CP[C@@H](C)[C@@H]1O,60 ± 2,-45 ± 1
C=C(C)POC.C[C@@H]1P[C@H]1O>>COP[C@H](C)CC[C@@H]1P[C@H]1O,88 ± 1,-21 ± 1
C=C=C(C)C1(Cl)CO1>>C=C=C(C)C(=O)CCl,45 ± 1,-27 ± 1
C=C=C(C)C1(Cl)CO1>>CC#CCCC(=O)Cl,46 ± 1,-34 ± 1
C=C=C(C)C1(Cl)CO1>>C#C/C(C)=C1\CO1.Cl,46 ± 1,25 ± 1
C=C=C(C)C1(Cl)CO1>>C=C1OCC(Cl)=C1C,48 ± 1,-43 ± 1
C=C=C(C)C1(Cl)CO1>>C=C/C(C)=C(/Cl)C=O,52 ± 2,-35 ± 1
C=C=C(C)C1(Cl)CO1>>C=C=C(C)C(Cl)C=O,60 ± 2,-19 ± 1
C=C=C(C)C1(Cl)CO1>>C#C/C(C)=C(\Cl)CO,70 ± 1,-10 ± 1
C1CPNN1>>C1C[P-]N[NH2+]1,51 ± 1,44 ± 1
C1CPNN1>>NNCC=P,70 ± 1,27 ± 1
C1CPNN1>>C=CPNN,74 ± 1,15 ± 1
C1CPNN1>>CC/P=[NH+]\[NH-],78 ± 2,17 ± 1
C1CPNN1>>[CH-]1CP[NH2+]N1,82 ± 1,78 ± 1
C1CPNN1>>C1=PNNC1.[H][H],91 ± 1,33 ± 1
FC1(Br)CC=C2CN1O2>>C=NC(F)(Br)CC=C=O,11 ± 1,-81 ± 1
FC1(Br)CC=C2CN1O2>>C=CC(=C)O/N=C(\F)Br,37 ± 1,-39 ± 1
C[C@H]1O[C@@H](C)O1>>CC=O.CC=O,37 ± 1,-1 ± 1
C[C@H]1O[C@@H](C)O1>>C=C1OC(C)O1.[H][H],112 ± 1,33 ± 1